Lowest calculated barriers found (electronic energies, gas phase; reactants and products apart; closed-shell steps only; machine-learned potential)

reaction, barrier, reaction energy (kcal/mol)
C=C/C(C)=C(/C)OCN >> C=CC(C)C(C)=O.C=N  35.4 ± 0.6  8.9 ± 0.6
C=C/C(C)=C(/C)OCN >> CC(=O)/C(C)=C\CCN  43.5 ± 0.7  -15.0 ± 0.6
C=C/C(C)=C(/C)OCN >> C=CC(C)(CN)C(C)=O  48.4 ± 0.6  -13.1 ± 0.6
C=C/C(C)=C(/C)OCN >> CC1=CCC1(C)OCN  49.5 ± 0.6  8.0 ± 0.6
C=C/C(C)=C(/C)OCN >> C/C=C(/C)C(C)OC=N  69.7 ± 0.7  -10.5 ± 0.6
C=C/C(C)=C(/C)OCN >> C=C=C(C)C=C.NCO  78.7 ± 0.7  29.7 ± 0.6
C=C=C(O)CC(C)(C)Br >> C=CC(=O)CC(C)(C)Br  48.5 ± 0.6  -25.1 ± 0.6
C=C=C(O)CC(C)(C)Br >> Br.C=C=C(O)C=C(C)C  51.2 ± 0.6  20.6 ± 0.7
C=C=C(O)CC(C)(C)Br >> C=C=C(O)C(Br)C(C)C  62.0 ± 0.6  2.5 ± 0.6
C=C=C(O)CC(C)(C)Br >> C=C=C=CC(C)(C)Br.O  81.6 ± 0.6  20.7 ± 0.6
C=C=C(O)CC(C)(C)Br >> C=C=C=O.CC(C)(C)Br  96.7 ± 0.7  18.3 ± 0.6
C=NOC(C)(Cl)OCO >> C=NOC(=C)OCO.Cl  29.1 ± 0.6  23.1 ± 0.6
C=NOC(C)(Cl)OCO >> C=NOC(C)=O.OCCl  43.2 ± 0.6  -1.5 ± 0.6
C=NOC(C)(Cl)OCO >> C=NOC(C)(O)Cl.C=O  51.8 ± 0.6  11.2 ± 0.6
C=NOC(C)(Cl)OCO >> C=NCl.CC(=O)OCO  53.6 ± 2.1  -15.2 ± 0.6
C=NOC(C)(Cl)OCO >> C#N.CC(O)(Cl)OCO  59.1 ± 0.6  -29.6 ± 0.6
C=NOC(C)(Cl)OCO >> C=C(Cl)OCO.CN=O  72.0 ± 0.7  38.1 ± 0.6
NC[C@@H](F)[C@H]1O[SiH2]1 >> NC/C=C/O[SiH2]F  23.8 ± 0.5  -66.3 ± 0.5
NC[C@@H](F)[C@H]1O[SiH2]1 >> NC/C(F)=C/[SiH2]O  50.3 ± 0.5  -34.6 ± 0.5
NC[C@@H](F)[C@H]1O[SiH2]1 >> NCC(F)C(=O)[SiH3]  59.9 ± 0.5  4.2 ± 0.5
NC[C@@H](F)[C@H]1O[SiH2]1 >> F.NC/C=C1\O[SiH2]1  62.4 ± 0.5  16.7 ± 0.5
N#CNOCCO >> N=C=N.O=CCO  32.3 ± 0.5  -32.3 ± 0.5
C=C(C)N(CCC)C(=C)OC >> C=C([CH2-])[NH+](CCC)C(=C)OC  75.7 ± 0.8  61.2 ± 0.8
C=C(C)N(CCC)C(=C)OC >> CCCC1(C)CCC(OC)=N1  79.7 ± 2.1  -37.9 ± 0.8
C=C(C)N(CCC)C(=C)OC >> C=CN(CCC)C(=C)C.C=O  92.4 ± 0.8  11.1 ± 0.8
O=C1N=NC2CB12 >> C=[B-]1C=[N+]=NC1=O  2.1 ± 0.5  -5.0 ± 0.6
O=C1N=NC2CB12 >> N#N.[O+]#C[B-]1=CC1  14.8 ± 0.5  -46.9 ± 0.5
CC1=NC/1=N/CF.CC1C(Cl)=C1Cl >> CC1=N[C@@]1(/N=C\F)[C@@]1(Cl)[C@H](C)[C@@H]1Cl  24.0 ± 0.9  -61.1 ± 0.9
C#CC(Br)=C=O.O=c1ooooo1 >> O=C1OC2(C=C=C1Br)OOOOO2  19.1 ± 0.9  -9.1 ± 0.9
C#CC(Br)=C=O.O=c1ooooo1 >> O=C1C(Br)=C=COC12OOOOO2  43.6 ± 0.9  7.4 ± 0.9
C=C1CC(C)(Cl)CO/C1=N/C >> C=NC1=C(C)CC(C)(Cl)CO1  36.1 ± 0.8  -4.4 ± 0.8
C=C1CC(C)(Cl)CO/C1=N/C >> CN=C=C(C)CC(C)(Cl)C=O  65.2 ± 0.8  14.7 ± 0.8
C=C1CC(C)(Cl)CO/C1=N/C >> C=[NH+][C-]1OCC(C)(Cl)CC1=C  73.5 ± 0.8  30.9 ± 0.8
C=C(S)OCCF >> C=C=S.OCCF  38.2 ± 0.5  15.1 ± 0.5
C=C(S)OCCF >> C=CF.CC(=O)S  43.4 ± 0.5  -6.6 ± 0.5
C=C(S)OCCF >> CC(=S)OCCF  44.1 ± 0.5  -18.9 ± 0.5
C=C(S)OCCF >> C=COC(=C)S.F  65.0 ± 0.5  9.3 ± 0.5
C=C(S)NCC.Cc1oc(=O)sc1O >> C=C(NCC)SC1(O)OC(C)=C(O)S1  31.5 ± 1.0  8.0 ± 1.0